Computed reactions and barriers (gas phase, electronic energies; machine-learned potential)

reactant: CO[C@@H]1C(=O)[S:1][C:2]2=[CH:3][C@H]1CN2
product: CO[C@@H]1C(=O)[S:1][C@@H:3]2[C@H]1CN[C:2]2
bonds: broken S1–C2; formed S1–C3
barrier: 187 ± 9 kJ/mol
reaction energy: -74 ± 3 kJ/mol